[R]C=C=C with formic acid (addition): calculated barriers against R (gas phase, electronic energies; relative to separate molecules; lowest routes found)

R = ethyl: C=C=CCC.O=CO → C=CC(CC)OC=O

| R | barrier (kJ/mol) | reaction energy (kJ/mol) |
|---|---|---|
| methoxy | 93 ± 1 | -126 ± 1 |
| methylthio | 117 ± 2 | -99 ± 2 |
| mercapto | 131 ± 2 | -104 ± 2 |
| trifluoromethoxy | 137 ± 3 | -132 ± 3 |
| ethyl | 146 ± 1 | -111 ± 1 |
| 2-oxopropyl | 156 ± 2 | -110 ± 2 |
| chloromethyl | 157 ± 2 | -107 ± 2 |
| chloro | 161 ± 2 | -115 ± 2 |
| trimethylsilyl | 164 ± 3 | -78 ± 3 |
| fluoromethyl | 165 ± 2 | -107 ± 2 |
| difluoromethyl | 176 ± 3 | -101 ± 3 |
| carboxy | 187 ± 2 | -90 ± 2 |